Computed activation energies (gas phase, no zero-point energy; relative to separate molecules; closed-shell steps only; machine-learned potential)

Reactions of CCC#CC(=O)OC
→ C=O.CCC=C=C=O: Ea = 244 ± 2 kJ/mol  (loss of formaldehyde)
→ CC=C=C=C(O)OC: Ea = 264 ± 1 kJ/mol  ([1,5] hydrogen shift)
→ CC=C=C=C=O.CO: Ea = 318 ± 1 kJ/mol  (loss of methanol)
→ COC(O)=C=C1CC1: Ea = 331 ± 1 kJ/mol
→ CC/C=C1/COC1=O: Ea = 406 ± 1 kJ/mol

---

Reactions of C[C@@H]1CN1[C@@H](C)C#CO
→ CC1=NC1.CC=C=CO: Ea = 196 ± 3 kJ/mol

---

Reactions of COC#C[C@@]12CC[C@@H]1C(=O)S2
→ COC#CC(=S)CCC=C=O: Ea = 142 ± 9 kJ/mol
→ COC#CC1=CCC1.O=C=S: Ea = 173 ± 3 kJ/mol  (retro-[2+2] cycloaddition)

---

Reactions of CCC1=C(CS)C1
→ CC/C(C)=C1\CS1: Ea = 196 ± 2 kJ/mol
→ C=C1C/C1=C/C.S: Ea = 223 ± 2 kJ/mol  (loss of hydrogen sulfide)
→ CC[C@@H]1C[C@]12CS2: Ea = 229 ± 2 kJ/mol
→ C=C1C=C1CC.S: Ea = 241 ± 9 kJ/mol  (loss of hydrogen sulfide)

---

Reactions of C=C(C)NCl.C=C(O)C#N
→ C=C(O)C#N.CC(C)=NCl: Ea = 75 ± 3 kJ/mol
→ C=C(C#N)OC(C)(C)NCl: Ea = 78 ± 3 kJ/mol  (addition)
→ C=C(O)C(=N)C/C(C)=N\Cl: Ea = 116 ± 3 kJ/mol  (addition)
→ C=C(C#N)OCC(C)NCl: Ea = 237 ± 3 kJ/mol  (addition)
→ CC(CC1=NCC1=O)NCl: Ea = 263 ± 9 kJ/mol

---

Reactions of C/C=N\C#CC(=O)F
→ C=CN=C=CC(=O)F: Ea = 200 ± 2 kJ/mol  ([1,5] hydrogen shift)

---

Reactions of NC1CCC=NC1(F)F
→ F.NC1CC=CN=C1F: Ea = 257 ± 3 kJ/mol  (loss of hydrogen fluoride)
→ FC1(F)C=CCC=N1.N: Ea = 307 ± 3 kJ/mol  (loss of ammonia)
→ N=CCCCN=C(F)F: Ea = 308 ± 3 kJ/mol
→ F.NC1=C(F)N=CCC1: Ea = 308 ± 3 kJ/mol  (loss of hydrogen fluoride)
→ N/C=C/CCN=C(F)F: Ea = 350 ± 3 kJ/mol
→ C=CC(N)C(F)(F)N=C: Ea = 383 ± 3 kJ/mol
→ N=CCC/C=N\C(F)F: Ea = 469 ± 3 kJ/mol
→ CC/C=N\C(F)(F)C=N: Ea = 471 ± 3 kJ/mol

---

Reactions of N#CC1=CN2CNC2C1=C=O
→ C=N.N#CC1=CN=CC1=C=O: Ea = 136 ± 9 kJ/mol  (retro-[2+2] cycloaddition)